Isomers by computed energy, kcal/mol (electronic energies, gas phase; best shapes found)

C/C=C(\N=N\C)C(C)CC=O  0.0
C/C=C(/N=N/C)C(C)CC=O  0.9 ± 0.8
C=COC(C)C(=C/C)/N=N/C  15.0 ± 0.8

---

C=C(CC)C(=C=O)C=O  0.0
CCC1=C(C=O)C(=O)C1  2.5 ± 0.4
CCC(=C=C=O)CC=O  17.4 ± 0.4
C=C1CC(=O)/C1=C/OC  20.5 ± 0.4

---

CC(C)(C)C=C=N[SiH2]O  0.0
CC(C)(C)C#CN[SiH2]O  12.5 ± 0.6
CC(C)(C)C=C=[NH+][SiH2][O-]  35.1 ± 0.6
CC(C)(C)/C(O)=C1\N[SiH2]1  62.9 ± 0.6

---

CC(=S)N1SNOC1C  0.0
C/C=N/C(C)(S)SN=O  6.7 ± 0.6
C/C(S)=N/C(C)ON=S  8.5 ± 0.6
CC1=NC(C)O[NH+]([S-])S1  19.0 ± 0.7